Computed barriers for different R in [R]C=CSC(C=C)C(=O)O (gas phase, no zero-point energy; products apart; closed-shell steps only; lowest routes found; machine-learned potential, ±3 kJ/mol)

R = cyclopropyl: C=CC(S/C=C/C1CC1)C(=O)O → C=C=CC(=O)O.S=CCC1CC1

R,barrier relative to R = H / kJ/mol,reaction energy / kJ/mol
H,0,118
phenyl,1,140
bromo,2,123
cyclopropyl,8,131
amino,25,154
(R = H: 227 kJ/mol)